Calculated reactions, lowest barriers found (gas phase, no zero-point energy; products apart; from a machine-learned potential, ±0.6 kcal/mol)

N=CC(Cl)(PN)C(O)O
  N/C=C(/Cl)PN.O=CO   activation energy 42 kcal/mol, ΔE 2 kcal/mol  (loss of formic acid)
  N=CC(Cl)(C=O)PN.O   activation energy 48 kcal/mol, ΔE 13 kcal/mol  (loss of water)
  N/C=C(/Cl)C(O)O.N=P   activation energy 50 kcal/mol, ΔE 37 kcal/mol